Calculated reaction energies (gas phase, no zero-point energy; relative to separate molecules; products apart, ions in contact; closed-shell steps only; ±0.6 kcal/mol)

CN(C)[CH3:3].O=[C:1](CF)[OH:2] → CN(C)[CH2:3][C:1](=O)CF.[OH2:2] (exchange): broken C1–O2, C3–H4; formed C1–C3, O2–H4; ΔE 8 kcal/mol

C=[C:1]=[N:2]OC=S.CB(C)[OH:3] → C=[C:1]([NH:2]OC=S)[O:3]B(C)C (addition): broken O3–H4; formed C1–O3, N2–H4; ΔE -21 kcal/mol

C=C1[SiH2]C(C)ON[N:1]1[Cl:2] → C=C1[SiH2]C(C)O[NH+]=[N:1]1.[Cl-:2] (dissociation): broken N1–Cl2; ΔE 1 kcal/mol

C=[C:1]1[SiH2:2]C(C)ON[N:3]1[Cl:4] → C=[C:1]([N:3]1NOC(C)[SiH2:2]1)[Cl:4] (rearrangement): broken C1–Si2, N3–Cl4; formed C1–Cl4, Si2–N3; ΔE -33 kcal/mol

C=C1[SiH2][CH:1](C)[O:2][NH:3][N:4]1[Cl:5] → C=C([SiH2][C:1](C)=[O:2])[N+:4]#[N:3].[Cl-:5].[H:6][H:7] (fragmentation): broken C1–H6, O2–N3, N3–H7, N4–Cl5; formed H6–H7; ΔE -12 kcal/mol

C=C1[SiH2][CH:1]([CH3:2])[O:3]NN1Cl → C=C([SiH2][CH:1]=[CH2:2])N(Cl)N[OH:3] (rearrangement): broken C1–O3, C2–H4; formed O3–H4; ΔE 5 kcal/mol